Calculated reaction path (gas phase, no zero-point energy; machine-learned potential, ±1.5 kJ/mol)

CC/C=C(\[O-])CC(=O)O → CCCC(=O)CC(=O)[O-] ([1,5] hydrogen shift)

Reactant (Å):
C 0.16 -0.44 -0.49
C 1.17 -0.06 0.38
O 1.58 -0.68 1.40
C 1.75 1.34 0.15
C -0.55 -1.76 -0.35
C -2.07 -1.65 -0.44
C 0.88 2.45 0.71
O 1.30 3.51 1.10
O -0.44 2.18 0.71
H 0.05 0.11 -1.42
H 2.73 1.42 0.61
H 1.84 1.55 -0.92
H -0.26 -2.17 0.62
H -0.21 -2.48 -1.10
H -2.45 -1.02 0.36
H -2.55 -2.63 -0.37
H -2.37 -1.19 -1.39
H -0.53 1.24 0.39

Transition state (Å), 14 kJ/mol above it:
C 0.08 -0.34 -0.41
C 1.30 -0.12 0.31
O 1.80 -0.88 1.16
C 1.84 1.29 0.15
C -0.64 -1.66 -0.25
C -2.15 -1.51 -0.36
C 0.84 2.37 0.61
O 1.25 3.47 0.95
O -0.42 2.03 0.58
H 0.07 0.10 -1.41
H 2.76 1.42 0.72
H 2.04 1.51 -0.90
H -0.37 -2.07 0.72
H -0.30 -2.39 -0.99
H -2.53 -0.85 0.42
H -2.66 -2.48 -0.26
H -2.44 -1.08 -1.32
H -0.42 0.90 0.21

Product (Å), at -63 kJ/mol:
C -0.13 -0.20 -0.36
C 1.22 0.03 0.29
O 1.80 -0.88 0.87
C 1.78 1.41 0.20
C -0.71 -1.57 -0.12
C -2.09 -1.72 -0.74
C 1.02 2.49 1.08
O 1.66 3.54 1.24
O -0.12 2.17 1.49
H -0.01 -0.00 -1.43
H 2.83 1.41 0.49
H 1.70 1.77 -0.83
H -0.76 -1.75 0.96
H -0.04 -2.34 -0.52
H -2.78 -0.98 -0.32
H -2.52 -2.71 -0.56
H -2.06 -1.56 -1.82
H -0.77 0.59 0.04

Bond lengths, start to saddle to product (Å; atoms in order): O9–H18 1.00, 1.19, 2.24; C1–H18 2.02, 1.47, 1.09


CCC1CCC=CO1 → C=CC=O.C=CCC (retro-[4+2] cycloaddition)

Reactant (Å):
C 0.34 -2.40 -0.10
C 0.63 -1.12 0.67
C 0.99 0.06 -0.23
C -0.12 0.48 -1.18
C -1.36 0.91 -0.41
C -0.93 1.81 0.71
C 0.34 1.90 1.10
O 1.38 1.17 0.60
H 1.18 -2.68 -0.73
H -0.54 -2.29 -0.74
H 0.15 -3.22 0.59
H 1.48 -1.28 1.34
H -0.21 -0.85 1.30
H 1.89 -0.18 -0.79
H 0.25 1.32 -1.77
H -0.34 -0.33 -1.88
H -1.89 0.03 -0.02
H -2.05 1.43 -1.07
H -1.66 2.43 1.22
H 0.68 2.58 1.87

Transition state (Å), 224 kJ/mol above it:
C 0.68 -2.60 -0.78
C 0.70 -1.49 0.27
C 0.83 -0.13 -0.31
C -0.18 0.43 -1.08
C -1.52 1.16 0.18
C -0.96 2.26 0.82
C 0.18 2.01 1.61
O 0.64 0.85 1.73
H 1.60 -2.60 -1.37
H -0.16 -2.47 -1.47
H 0.58 -3.58 -0.31
H 1.51 -1.66 0.98
H -0.23 -1.53 0.85
H 1.78 0.37 -0.24
H 0.04 1.30 -1.68
H -0.91 -0.24 -1.52
H -1.55 0.23 0.73
H -2.36 1.32 -0.49
H -1.21 3.27 0.55
H 0.74 2.86 2.03

Product (Å), at +121 kJ/mol:
C 1.34 -2.39 -1.14
C 0.71 -1.20 -0.43
C 1.16 0.11 -1.01
C 0.35 1.01 -1.58
C -2.49 0.78 1.61
C -1.49 1.64 1.36
C -0.11 1.37 1.83
O 0.21 0.39 2.47
H 2.43 -2.33 -1.09
H 1.06 -2.41 -2.19
H 1.04 -3.32 -0.68
H 0.96 -1.22 0.63
H -0.38 -1.26 -0.49
H 2.22 0.31 -0.96
H 0.73 1.92 -2.00
H -0.72 0.83 -1.65
H -2.29 -0.13 2.16
H -3.49 0.98 1.27
H -1.66 2.56 0.81
H 0.64 2.13 1.57

Changing bonds at start, saddle and product (Å; atoms numbered as listed): C3–O8 1.44, 2.27, 3.61; C4–C5 1.52, 1.98, 4.27


CC(C)(C)C(N)C(N)=O → C=C(C)C.N/C=C(\N)O

Reactant (Å):
C 0.49 1.63 -1.12
C 0.61 0.39 -0.24
C 0.80 0.81 1.22
C 1.84 -0.39 -0.70
C -0.68 -0.47 -0.39
N -1.93 0.28 -0.32
C -0.72 -1.64 0.60
N -1.87 -1.76 1.30
O 0.22 -2.41 0.75
H -0.29 2.31 -0.78
H 1.43 2.18 -1.11
H 0.28 1.35 -2.16
H 1.65 1.48 1.30
H -0.08 1.36 1.60
H 0.97 -0.05 1.86
H 1.73 -0.69 -1.75
H 2.73 0.25 -0.63
H 2.00 -1.29 -0.11
H -0.64 -0.94 -1.38
H -1.88 0.98 0.41
H -2.08 0.78 -1.19
H -1.99 -2.59 1.85
H -2.67 -1.23 0.98

Transition state (Å), 274 kJ/mol above it:
C 0.67 1.30 -1.58
C 0.93 0.53 -0.32
C 0.66 1.26 0.96
C 1.89 -0.50 -0.33
C -1.21 -0.53 -0.48
N -2.26 0.32 -0.08
C -0.78 -1.54 0.35
N -1.17 -1.55 1.69
O 0.17 -2.34 -0.01
H -0.32 1.76 -1.59
H 1.40 2.12 -1.66
H 0.78 0.68 -2.47
H 1.44 2.01 1.11
H -0.29 1.78 0.93
H 0.67 0.58 1.81
H 2.41 -0.69 -1.26
H 2.48 -0.63 0.57
H 1.09 -1.61 -0.21
H -1.06 -0.65 -1.54
H -2.09 0.74 0.83
H -2.44 1.05 -0.75
H -0.90 -2.41 2.15
H -2.15 -1.34 1.83

Product (Å), at +171 kJ/mol:
C 1.47 1.48 -1.56
C 1.87 0.49 -0.51
C 1.73 0.95 0.91
C 2.33 -0.73 -0.82
C -1.82 -0.27 -0.17
N -3.15 0.26 -0.13
C -1.44 -1.11 0.81
N -2.22 -1.43 1.90
O -0.23 -1.70 0.88
H 0.44 1.80 -1.40
H 2.09 2.37 -1.49
H 1.57 1.07 -2.56
H 2.31 1.86 1.08
H 0.69 1.19 1.12
H 2.06 0.19 1.62
H 2.43 -1.04 -1.85
H 2.64 -1.42 -0.05
H 0.32 -1.39 0.15
H -1.12 -0.01 -0.96
H -3.16 1.26 0.05
H -3.63 0.11 -1.01
H -2.07 -2.38 2.22
H -3.19 -1.20 1.74

Bond lengths, start to saddle to product (Å; atoms in order): C2–C5 1.56, 2.40, 3.79; C4–H18 1.08, 1.38, 2.33; O9–H18 2.27, 1.20, 0.97